Calculated reactions, lowest barriers found (electronic energies, gas phase; products apart; ±0.8 kcal/mol)

# N#C/C(ON)=C(\O)C(Cl)C=O
- N#C[C@]1(ON)C(=O)[C@H](Cl)[C@@H]1O: Ea = 39.8 kcal/mol; ΔE = 6.0 kcal/mol
- N=C=C(ON)C(=O)C(Cl)C=O: Ea = 45.1 kcal/mol; ΔE = 19.0 kcal/mol
- N=C=C=C(O)C(Cl)C=O.N=O: Ea = 69.0 kcal/mol; ΔE = 58.5 kcal/mol
- N#C/C(ON)=C(O)/C(Cl)=C\O: Ea = 69.7 kcal/mol; ΔE = 4.2 kcal/mol